Loss of acetylene: 5 computed examples (electronic energies, gas phase; relative to the pair in contact; closed-shell steps only; machine-learned potential, ±0.5 kcal/mol)

(barrier; kcal/mol)
C=COC(C)=O.O=N[O-]>>C#C.CC(=O)[O-].O=NO  38.3
C=CCC(C)=O.C=C[O-]>>C#C.C=C(C)[O-].C=CO  63.2
C=CC(F)F.[F-]>>C#C.FCF.[F-]  71.3
C=CCC#N.C[S-]>>C#C.CC#N.C[S-]  71.5
C=Cc1ccncc1.C[S-]>>C#C.CS.[c-]1ccncc1  89.9